Calculated start, saddle point and product (gas phase, no zero-point energy; machine-learned potential, ±1.9 kJ/mol)

C=NC1(O)C=CO1 → C=N/C(O)=C\C=O (ring opening)

12
reactant, positions in Å
C 1.363 -1.223 0.781
N 0.341 -1.325 0.038
C -0.161 -0.148 -0.578
O 0.008 -0.288 -1.926
C -1.477 0.377 -0.033
C -0.817 1.467 0.354
O 0.454 1.156 -0.095
H 1.869 -0.279 0.965
H 1.740 -2.124 1.251
H -0.397 0.476 -2.346
H -2.470 -0.025 0.037
H -1.005 2.397 0.865

12
transition state, 35 kJ/mol above the reactant
C 1.378 -1.220 0.722
N 0.334 -1.341 0.014
C -0.266 -0.333 -0.656
O -0.075 -0.389 -1.955
C -1.374 0.443 -0.077
C -0.665 1.481 0.436
O 0.599 1.399 0.169
H 1.881 -0.260 0.793
H 1.735 -2.088 1.260
H -0.633 0.297 -2.344
H -2.412 0.156 -0.071
H -1.054 2.317 1.019

12
product, -99 kJ/mol relative to the reactant
C 1.650 -0.841 0.193
N 0.509 -1.322 -0.083
C -0.421 -0.509 -0.703
O -0.860 -1.072 -1.841
C -0.938 0.640 -0.196
C -0.575 1.261 1.070
O 0.421 1.054 1.741
H 1.965 0.156 -0.104
H 2.351 -1.462 0.739
H -1.546 -0.515 -2.220
H -1.787 1.077 -0.707
H -1.319 1.995 1.423

Bond lengths, start to saddle to product (Å; atoms in order): C3–O7 1.52, 2.11, 3.02


[BH3-]/[NH+]=C/CCO → BNCCCO ([1,3] hydrogen shift)

16
reactant, positions in Å
C -0.437 0.694 -0.013
N 0.745 0.818 0.447
C -1.421 -0.301 0.488
C -1.327 -1.586 -0.343
O -0.077 -2.221 -0.173
H -0.674 1.316 -0.870
H 0.958 0.224 1.242
H -1.212 -0.549 1.529
H -2.430 0.104 0.419
H -2.079 -2.288 0.008
H -1.528 -1.376 -1.397
H 0.580 -1.777 -0.714
B 1.903 1.747 -0.103
H 1.432 2.342 -1.044
H 2.796 0.987 -0.406
H 2.223 2.459 0.821

16
transition state, 111 kJ/mol above the reactant
C 0.060 0.505 -0.354
N 1.316 0.168 -0.395
C -0.975 -0.137 0.504
C -1.535 -1.361 -0.227
O -0.558 -2.364 -0.418
H -0.273 1.192 -1.126
H 1.537 -0.502 0.336
H -0.532 -0.454 1.446
H -1.782 0.566 0.706
H -2.315 -1.809 0.384
H -1.986 -1.062 -1.178
H 0.044 -2.086 -1.112
B 1.597 1.793 0.213
H 1.958 2.448 -0.715
H 2.341 1.497 1.105
H 0.557 2.198 0.721

16
product, -120 kJ/mol relative to the reactant
C -0.374 1.074 0.205
N 1.026 0.735 0.435
C -1.332 -0.074 0.489
C -1.147 -1.286 -0.409
O 0.003 -2.052 -0.091
H -0.459 1.384 -0.837
H 1.209 0.383 1.362
H -1.241 -0.392 1.531
H -2.350 0.302 0.360
H -1.991 -1.964 -0.289
H -1.124 -0.970 -1.458
H 0.765 -1.478 -0.195
B 2.084 0.947 -0.437
H 1.851 1.388 -1.520
H 3.183 0.663 -0.080
H -0.648 1.931 0.824

Bond lengths, start to saddle to product (Å; atoms in order): B13–H16 1.21, 1.23, 3.17; C1–H16 3.30, 2.07, 1.09